Loss of hydrogen bromide, calculated (gas phase, electronic energies; products apart; closed-shell steps only; machine-learned potential, ±0.6 kcal/mol)

reaction energy in kcal/mol
C[C@H]1N[C@@H](C(=N)Br)N(C)[C@@H]1F | Br.C[C@H]1N[C@@H](C#N)N(C)[C@@H]1F | 8.5
CC(C)(Br)CF | Br.C=C(C)CF | 23.9
CC(C)(Br)CF | Br.CC(C)=CF | 21.6
OC1=C(CBr)OSC1 | Br.C=C1OSCC1=O | 5.8
C=C(Br)C1CC(CO)=N1 | Br.C#CC1CC(CO)=N1 | 35.2
CC1(C)SCCOC1CBr | Br.C[C@]12CC[C@@H]1OCCS2 | 32.6